CSC#N with 6 partners: lowest calculated barriers found (electronic energies, gas phase; relative to separate molecules)

barrier and reaction energy in kJ/mol
dimethylborane → C/[S+]=C/N=[B-](C)C   39 ± 2   -171 ± 2
vinyl alcohol → CSC(=N)CC=O   81 ± 2   -87 ± 2
hydroxyborane → C/[S+]=C/N=[BH-]\O   86 ± 2   -143 ± 2
2-methoxybutadiene → COC1=CCN=C(SC)C1   107 ± 3   -125 ± 3
phenol → CSC(=N)C1C=CC=CC1=O   138 ± 3   +24 ± 3
ammonia → CSC(=N)N   207 ± 1   -54 ± 1